Ring opening: 15 computed examples (gas phase, no zero-point energy; closed-shell steps only; machine-learned potential)

barrier, reaction energy in eV
CC(C)C1C=NO1>>CC(C)/C=C\N=O  1.75 ± 0.02  0.08 ± 0.02
CC1=CCN1C#N>>C=C/C(C)=N/C#N  1.17 ± 0.02  -0.88 ± 0.02
CN(/C=C1/NO1)CO>>C/[N+](=C\C(=N)[O-])CO  0.42 ± 0.09  -2.25 ± 0.03
CC1(F)C(Cl)=C1N=C=C=O>>C/C(F)=C(/Cl)C#[N+]C#C[O-]  0.58 ± 0.03  -1.21 ± 0.03
CCC[C@@H]1N(CC)[C@]1(C)O>>CCC[CH-]/[N+](CC)=C(\C)O  2.04 ± 0.03  1.32 ± 0.03
CC1=C(O)C(C)C1>>C=C(C)/C(O)=C/C  1.53 ± 0.01  -0.35 ± 0.01
CC1=NC2=N[C@@H]2[C@H]1C>>C/C=C(C)/N=C1C=N\1  2.04 ± 0.03  0.08 ± 0.02
Cc1[c-][nH+]c(N)o1>>CC(=O)[C]N[C]N  2.11 ± 0.02  1.59 ± 0.02
CN(/C=C1/NO1)CO>>C/[N+](=C/C(=N)[O-])CO  0.43 ± 0.09  -2.65 ± 0.03
CC12C=CN1[SiH2]C2>>CC1=CC=N[SiH2]C1  0.86 ± 0.02  -1.64 ± 0.02
O/N=C\C(Cl)=C\C1=CC(F)C1>>C=C(/C=C(Cl)/C=N\O)/C=C/F  1.38 ± 0.03  -0.11 ± 0.03
C[C@@H]1C[C@H]2NC=NC(=C2N)O1>>CC1CC=C(N)/C(=N\C=N)O1  0.37 ± 0.03  -1.94 ± 0.03
CC1=C(C)C([SiH3])(C=N)C1(N)N>>CC(=C(N)N)/C(C)=C(\[SiH3])C=N  0.68 ± 0.03  -0.47 ± 0.03
CC1=C(O)C12C=CC2>>C=C/C=C1C(C)=C\1O  1.41 ± 0.02  -0.51 ± 0.01
N=C(F)C1(C=O)NO1>>N=C(F)/C(C=O)=[NH+]/[O-]  1.96 ± 0.09  -0.65 ± 0.02